Calculated reactions (electronic energies, gas phase; ±0.017 eV)

# CC(C)(O)C(C)(O)[OH2+]

| product | barrier (eV) | kind |
|---|---|---|
| CC(O)(O)C(C)(C)[OH2+] | 0.06 | [1,4] hydrogen shift |
| CC(=[OH+])C(C)(C)O.O | 0.10 | dissociation |

# CC(C)(C)C(C)([OH2+])C(C)(C)O

| product | barrier (eV) | kind |
|---|---|---|
| CC(C)(C)C(C)(O)C(C)(C)[OH2+] | 0.10 | [1,4] hydrogen shift |
| C.CC(C)(C)C(=[OH+])C(C)(C)O | 2.43 | loss of methane |
| C[C@H](O)C[C@](C)([OH2+])C(C)(C)C | 4.44 |  |

# C=C(C)C(C)([OH2+])C(C)(C)O

| product | barrier (eV) | kind |
|---|---|---|
| C=C(C)C(C)(O)C(C)(C)[OH2+] | 0.08 | [1,4] hydrogen shift |
| O.[CH2+]/C(C)=C(\C)C(C)(C)O | 0.80 | dissociation |